Easiest reactions found, calculated (gas phase, electronic energies; relative to separate molecules; products in contact; ±2 kcal/mol)

CCC(C)OCl.O=CC(O)CF

| product | barrier (kcal/mol) | reaction energy (kcal/mol) |
|---|---|---|
| CCC(C)O.[Cl-].[O+]#CC(O)CF | 42.0 | 28.5 |